Loss of ketene, calculated (electronic energies, gas phase; products apart; closed-shell steps only; machine-learned potential, ±3 kJ/mol)

(barrier, reaction energy; kJ/mol)
- C=C(O)ON(C=O)CC → C=C=O.CCN(O)C=O: 211, 53
- CC(=O)OC[Si](C)(C)Cl → C=C=O.C[Si](C)(Cl)CO: 327, 178
- O=C(O)C(=O)CF → C=C=O.O=C(O)F: 348, 33
- C#COC(N)(O)P → C=C=O.NC(=O)P: 19, -154
- C#CO[C@@H](C)[C@@H](C)CF → C/C=C(/C)CF.C=C=O: 137, -62
- C#CO[C@@H](C)[C@@H](C)CF → C=C=O.C=CC(C)CF: 140, -56